[4+2] cycloaddition, calculated reaction energy and barrier (gas phase, electronic energies; relative to separate molecules; machine-learned potential, ±4 kJ/mol)

reaction energy, barrier in kJ/mol
C/C=C/C(=O)O.C=C1C(=C)P1S>>C/C=C/C1(O)CC2=C(CO1)P2S  -30  161
C=C(F)N=C=O.C=C(S)C1=CC1>>O=C1CC(S)(C2=CC2)CC(F)=N1  -142  94
C#CC(=C)C#C.CC(=S)C=O>>C#CC1=C=CC(C(C)=S)OC1  -10  103
C=CC(N)=C=O.CC/C=C/CN1NO1>>CC[C@H]1CC=C(N)C(=O)[C@@H]1CN1NO1  -252  74
C=C(Cl)C(=O)Cl.CC#C[SiH2]C>>C[SiH2]C1=C(C)OC(Cl)=C(Cl)C1  -118  94
C=C1C[C@H]2O[C@@H]12.Cc1nc[nH]c1N>>CC1=N[C@@H]2C[C@@]3(C[C@H]4O[C@H]43)[C@@]1(N)N2  -62  88